[R]C=O with dimethylamine: computed barriers against R (gas phase, electronic energies; relative to separate molecules; closed-shell steps only; lowest routes found; ±2 kJ/mol)

R = amino: CNC.NC=O → CNC(N)OC

| R | barrier relative to R = H (kJ/mol) | reaction energy (kJ/mol) |
|---|---|---|
| fluoromethyl | 15 | -52 |
| amino | 78 | 17 |
| H | 0 | -61 |
| trifluoromethyl | -19 | -74 |
| dimethylamino | 86 | 27 |
(R = H: 242 kJ/mol)